Calculated reactions, lowest barriers found (electronic energies, gas phase; products apart; closed-shell steps only; from a machine-learned potential)

{"reactant": "N#CC[C@@H]1CC[C@H](c2cccs2)C1=O", "reactions_kcal_mol": [{"product": "N#CCCCCC(=C=O)c1cccs1", "barrier": 73.5, "reaction_energy": 20.3, "error": 1.0}, {"product": "O=C1[C@@H]2C=C=N[C@]3(CC=CS3)[C@H]1CC2", "barrier": 74.0, "reaction_energy": 50.7, "error": 2.2}]}
{"reactant": "C=C1O[C@@]1(C)[C@H](C)O", "reactions_kcal_mol": [{"product": "C[C@H](O)[C@@]1(C)CC1=O", "barrier": 28.9, "reaction_energy": -3.5, "error": 2.0, "type": "[1,3] shift of a group"}, {"product": "C=C(O)C(=C)C(C)O", "barrier": 52.7, "reaction_energy": -17.6, "error": 0.3}, {"product": "C=CC1(C)OC1=C.O", "barrier": 72.7, "reaction_energy": 16.9, "error": 0.3, "type": "loss of water"}]}